Calculated relative energies of isomers, kcal/mol (electronic energies, gas phase; best shapes found)

isomer,energy
C=C(COC)C(N)=S,0.0
C=C(COC)C(=N)S,12.2 ± 0.6
COCC1(C)SC1=N,15.0 ± 0.6

isomer,energy
CCC/C=C(/C=C/O)NC=O,0.0
CCC/C=C1\N=COC1CO,0.2 ± 0.8
CC/C=C/C1=NCOC1CO,6.0 ± 0.8
C=N/C(=C\CCC)C(=O)CO,12.0 ± 0.8

isomer,energy
C[C@H](F)[C@H]1C=NCC1,0.0
C/C=C\C=N/CCF,22.2 ± 0.6
C=C/C=C\NCCF,22.7 ± 0.6
CC/C=C\N=C/CF,23.8 ± 0.6

isomer,energy
Cc1ccccc1ON,0.0
Cc1cccc(ON)c1,0.3 ± 0.6
C=C1C=CCC=C1ON,28.1 ± 0.6

isomer,energy
C=NCCC(C)C,0.0
C=CN(C)C(C)C,4.4 ± 0.5
CC(C)C1CN1C,12.2 ± 0.5
CC(C)C1[CH-][NH+]1C,62.3 ± 0.5

isomer,energy
C=C/C=C\C(=C)C,0.0
CC(C)=C1C=CC1,8.2 ± 0.3
C=CC=C=C(C)C,10.7 ± 0.3
C/C=C\C1=C(C)C1,27.1 ± 0.3

isomer,energy
C=C(C=C=C=S)CC,0.0
CC1(C=C=C=S)CC1,9.1 ± 0.6
CCC1=CC#CSC1,25.6 ± 0.6

isomer,energy
N#CO/C=C(/Cl)C(=O)O,0.0
O=C=NOC(=O)/C=C/Cl,19.9 ± 0.6
C=C(Cl)C(=O)ON=C=O,23.1 ± 0.6
O=C=NOC1(O)C=C1Cl,73.2 ± 0.6
O=NC(=O)C1(Cl)C=C1O,82.1 ± 2.1
O=NC(=O)C1C(O)=C1Cl,88.2 ± 2.1

isomer,energy
C1=NSCN1,0.0
C=S=NC=N,30.4 ± 0.4
C1=N[SH+]C[N-]1,30.6 ± 0.3
C/N=C\N=S,36.8 ± 2.0
C=[NH+]/C=N\[S-],40.0 ± 0.3

isomer,energy
C=C(N)C(/C=C/C)CO,0.0
N[C@H]1COC[C@@H]1C1CC1,4.2 ± 0.6
C=C(N)C(CO)C1CC1,6.1 ± 0.6
C=C([NH3+])[C-](CO)C1CC1,62.0 ± 0.6